Computed activation energies (electronic energies, gas phase; from a machine-learned potential, ±0.7 kcal/mol)

reaction, barrier (kcal/mol)
CC(=O)/C=C(C)/N=N\[SiH2]O>>CC(=O)CC(C)=[N+]=N[SiH2][O-],35.7
CC(=O)/C=C(C)/N=N\[SiH2]O>>CC1=C[C@@H](C)N=N[Si@H](O)O1,45.3
CC(=O)/C=C(C)/N=N\[SiH2]O>>C/C([O-])=C/C(C)=N/[NH+]=[SiH]\O,49.9